Calculated reaction energies (gas phase, electronic energies; from a machine-learned potential, ±3 kJ/mol)

product, reaction energy (kJ/mol)

Reactions of C[C@@H]([SiH3])[C@H]1[C@@H](O)BN1O
CC([SiH3])/C=[N+](O)/[BH-]=C\O	49  (ring opening)
BN(O)[C@H](C=O)[C@@H](C)[SiH3]	-30